Computed reactions, easiest found (electronic energies, gas phase; reactants and products apart; ±0.9 kcal/mol)

From C#[N+][O-].N#C/C=C/c1ccncc1
  C(=C\c1ncno1)/c1ccncc1   barrier 13.9 kcal/mol, ΔE -55.4 kcal/mol  ([3+2] cycloaddition)
  C#Cc1ccncc1.[C-]#[N+]/C=N\O   barrier 110.0 kcal/mol, ΔE 29.9 kcal/mol